Isomers, calculated energies in kJ/mol (gas phase, electronic energies; best shapes found; ±5 kJ/mol)

COP(=O)(CC(C)O)OC  0
COP1(O)(OC)CC(C)O1  83
COP(O)(=CC(C)O)OC  169

C=CC([O-])(C=C)c1ccc(C(F)(F)F)cc1  0
C=CC(O)(C=C)c1[c-]cc(C(F)(F)F)cc1  68
[CH-]=CC(O)(C=C)c1ccc(C(F)(F)F)cc1  93
C=[C-]C(O)(C=C)c1ccc(C(F)(F)F)cc1  102